Computed barriers and reaction energies (gas phase, no zero-point energy; products apart; closed-shell steps only; ±0.4 kcal/mol)

reactant: C=C=C(C)[C:1](C(C)C)([CH3:2])[OH:3]
product: C=C=C(C)[C:1](C(C)C)=[O:3].[CH4:2]
bonds: broken C1–C2, O3–H4; formed C2–H4
barrier: 86.6 kcal/mol
reaction energy: 3.8 kcal/mol

reactant: C=C=C(C)[C:1](C)([OH:2])[CH:3](C)C
product: C=C=C(C)[C:1](C)=[O:2].C[CH2:3]C
bonds: broken C1–C3, O2–H4; formed C3–H4
barrier: 86.9 kcal/mol
reaction energy: 6.8 kcal/mol